[1,3] hydrogen shift, calculated (gas phase, electronic energies; closed-shell steps only; ±3 kJ/mol)

barrier, reaction energy in kJ/mol
BC(C)(C)C(C)O | [BH3-]C(C)(C)C(C)=[OH+] | 59 | 42
CCN(C)C(N)=C(C)C | CCN(C)C(=N)C(C)C | 226 | -47
O=[N+]([O-])C[N+](=O)[O-] | O=[N+](O)C=[N+]([O-])[O-] | 243 | 38
CC(C)C1CCOC(=S)C1=S | CC(C)C1=C(S)C(=S)OCC1 | 245 | -23
CC/N=C/CCC(C)Cl | CCN/C=C/CC(C)Cl | 284 | 14
COCC(N)(N)CF | CO[CH-]C(N)([NH3+])CF | 304 | 281